Isomers by computed energy, kJ/mol (gas phase, no zero-point energy; best shapes found; ±2 kJ/mol)

| isomer | energy |
|---|---|
| CNCC(N)(S)C#N | 0 |
| CNCC1(N)SC1=N | 51 |
| CNCC([NH3+])([S-])C#N | 59 |